Lowest calculated barriers found (gas phase, electronic energies; ±2 kJ/mol)

Start: CC(=N)C(C)B1CC1
- CCB1CC1C(C)=N: barrier 149 kJ/mol   ΔE -18 kJ/mol
- CCB1CC(=N)C1C: barrier 155 kJ/mol   ΔE -53 kJ/mol
- C=CBC(C)C(C)=N: barrier 167 kJ/mol   ΔE -46 kJ/mol
- C/C(N)=C(\C)B1CC1: barrier 177 kJ/mol   ΔE -34 kJ/mol  ([1,3] hydrogen shift)